Substituent effects on [R]C=CC#N with phosphaethene (addition), computed (electronic energies, gas phase; relative to separate molecules; lowest routes found; machine-learned potential, ±3 kJ/mol)

R = cyanomethyl: C=P.N#C/C=C/CC#N → N#CCC=C=C=NCP

| R | barrier (kJ/mol) | reaction energy (kJ/mol) |
|---|---|---|
| dimethylamino | 171 | +77 |
| methyl | 175 | +85 |
| phenyl | 175 | +74 |
| chloro | 176 | +77 |
| trifluoromethyl | 176 | +77 |
| cyanomethyl | 177 | +83 |